Isomers, calculated energies in kcal/mol (gas phase, electronic energies; best shapes found; from a machine-learned potential, ±0.6 kcal/mol)

C[Si]1(C)CC(CCl)CO1  0.0
C[Si](C)(C)O/C=C/CCl  11.3
C[Si](C)(C)OC/C=C/Cl  16.6

N[C@@H]1NO[C@H]2CCN12  0.0
N=CN1CCC1ON  1.9
N=CNOC1CCN1  6.9
C=CONC(N)N=C  10.6
NC(NO)N1C=CC1  20.0
[NH3+][C@@H]1[N-]O[C@H]2CCN12  49.4